Computed reactions and their energies (gas phase, no zero-point energy; relative to the pair in contact; products in contact; closed-shell steps only; machine-learned potential, ±0.8 kcal/mol)

# C=[N+]([O-])[O-].COC(=O)c1ccc[nH]1
  CC[N+](=O)[O-].O=C([O-])c1ccc[nH]1   reaction energy -20.0 kcal/mol
# C=[N+]([O-])[O-].CC(=O)CN=C=N
  CC1(C[N+](=O)[O-])CN=C([NH-])O1   reaction energy -14.0 kcal/mol
  C/C([O-])=C/N=C=N.C[N+](=O)[O-]   reaction energy -0.1 kcal/mol
# C=[N+]([O-])[O-].N#C/C=C\C=O
  N#C/C=C\C([O-])C[N+](=O)[O-]   reaction energy -4.4 kcal/mol
  C=[N+]([O-])OC(C#N)/C=C\[O-]   reaction energy +4.8 kcal/mol
# C=[N+]([O-])[O-].O=C/C=C/[N+](=O)[O-]
  O=C/C=C/N([O-])OC[N+](=O)[O-]   reaction energy -7.9 kcal/mol